Computed reactions and their energies (electronic energies, gas phase; relative to the pair in contact; products in contact; ±0.4 kcal/mol)

FC(F)(F)O[C-]1CS1.N
- FC(F)(F)OC1[CH-]S1.N: ΔE = 7.2 kcal/mol
C=C[CH-]C#N.F
- C=CCC#N.[F-]: ΔE = 3.7 kcal/mol  (hydrogen transfer between molecules)
- N=C1C=CC1.[F-]: ΔE = 31.2 kcal/mol
- C=CCF.[C-]#N: ΔE = 22.4 kcal/mol
- C=CF.[CH2-]C#N: ΔE = 35.6 kcal/mol
- N#C[CH-]CCF: ΔE = 17.2 kcal/mol  (addition)